Lowest calculated barriers found (electronic energies, gas phase; products apart; closed-shell steps only; from a machine-learned potential, ±0.7 kcal/mol)

reactant: C=C[C@]1(Cl)CON[C@H]1NO
product: C=CC1(Cl)CONC1=N.O
barrier: 64 kcal/mol
reaction energy: -32 kcal/mol